Easiest reactions found, calculated (electronic energies, gas phase; reactants and products apart; closed-shell steps only; machine-learned potential)

Start: CC[C@@]1([C@@](C)(S)CO)O[C@H]1C

| product | reaction energy (eV) | barrier (eV) |
|---|---|---|
| CC[C@H](C)C(=O)[C@@](C)(S)CO | -1.07 ± 0.03 | 2.70 ± 0.09 |
| CC[C@H](C(C)=O)[C@@](C)(S)CO | -0.87 ± 0.03 | 2.80 ± 0.09 |
| C[CH-]/[O+]=C(\CC)C(C)(S)CO | 1.91 ± 0.03 | 2.98 ± 0.09 |
| C=O.CC[C@@]1([C@@H](C)S)O[C@H]1C | 0.91 ± 0.03 | 4.15 ± 0.03 |

Start: FC1=C(Cl)S1.O=C1CC2NN12

| product | reaction energy (eV) | barrier (eV) |
|---|---|---|
| [O-]C1=NC(/[NH+]=C(\Cl)C(F)=S)C1 | -3.05 ± 0.03 | 0.49 ± 0.09 |
| [O-]C1=NN[C@@H]([C@]2(Cl)[S+]=C2F)C1 | -2.27 ± 0.09 | 0.94 ± 0.03 |

Start: C1=CNPC1.CCC(=N)SN

| product | reaction energy (eV) | barrier (eV) |
|---|---|---|
| CC[C@@](N)(SN)[C@H]1C=NPC1 | -0.59 ± 0.03 | 1.19 ± 0.04 |
| CC[C@@](N)(SN)[C@@H]1C=CPN1 | -0.49 ± 0.03 | 1.70 ± 0.03 |
| CC[C@@H](N[C@H]1C=NPC1)SN | -0.23 ± 0.03 | 2.19 ± 0.03 |
| N=C(CCC1CNPC1)SN | -0.85 ± 0.03 | 4.18 ± 0.04 |

Start: CCC1C[SiH2]CC=N1

| product | reaction energy (eV) | barrier (eV) |
|---|---|---|
| C1=NCC[SiH2]C1.C=C | 1.26 ± 0.02 | 2.70 ± 0.03 |
| C1=C[SiH2]CC=N1.CC | 0.98 ± 0.02 | 3.14 ± 0.02 |
| C=NC(CC)C[SiH]=C | 1.79 ± 0.02 | 3.69 ± 0.02 |

Start: NC(O)SC(=C=O)CS

| product | reaction energy (eV) | barrier (eV) |
|---|---|---|
| NC=O.O=CC(=S)CS | -0.07 ± 0.03 | 1.64 ± 0.03 |
| N.O=C=C(CS)SC=O | 0.26 ± 0.03 | 1.72 ± 0.03 |
| N=CO.O=CC(=S)CS | 0.40 ± 0.03 | 1.90 ± 0.03 |
| N[C@@H](O)S[C@@H]1CSC1=O | -0.70 ± 0.03 | 2.12 ± 0.03 |
| N=CSC(=C=O)CS.O | 0.50 ± 0.03 | 2.24 ± 0.03 |
| C=S.NC(O)SC#CO | 2.62 ± 0.03 | 2.69 ± 0.03 |

Start: N[C@@H]1C[C@@]12CC2=O

| product | reaction energy (eV) | barrier (eV) |
|---|---|---|
| N=CCC1=C(O)C1 | -0.01 ± 0.02 | 1.11 ± 0.02 |
| NC/C=C1/CC1=O | -0.12 ± 0.02 | 2.30 ± 0.02 |
| NC1C/C1=C/C=O | -0.71 ± 0.02 | 3.56 ± 0.02 |
| NC1C/C1=C\C=O | -0.71 ± 0.02 | 3.63 ± 0.03 |

Start: C=CCC1=CC(=O)C=CC1([O-])CC#N

| product | reaction energy (eV) | barrier (eV) |
|---|---|---|
| C=CCC1=CC([O-])=CC(CC#N)C1=O | -0.35 ± 0.04 | 0.55 ± 0.04 |

Start: C[C@@]1(F)C[C@]2(C)PN12

| product | reaction energy (eV) | barrier (eV) |
|---|---|---|
| CC1=[N+]([PH-])C(C)(F)C1 | 0.29 ± 0.02 | 1.44 ± 0.02 |
| CC1=[PH]=NC(C)(F)C1 | 0.40 ± 0.02 | 1.52 ± 0.09 |
| C=C1CC2(C)PN12.F | 0.89 ± 0.02 | 2.38 ± 0.02 |
| C[C@@H](F)C[C@@]1(C)N=P1 | 0.00 ± 0.02 | 2.65 ± 0.09 |
| C=C1CC(C)(F)NP1 | -1.30 ± 0.02 | 2.69 ± 0.02 |
| C=C(F)CC1(C)NP1 | -0.07 ± 0.02 | 3.03 ± 0.02 |